Isomers by computed energy, kcal/mol (electronic energies, gas phase; best shapes found; ±0.4 kcal/mol)

| isomer | energy |
|---|---|
| C=CC(=O)CS | 0.0 |
| OC/C=C1/CS1 | 19.7 |
| C=C1OCC1S | 20.6 |
| C1CC2(CS2)O1 | 20.8 |
| SCC1=CCO1 | 26.8 |
| SCC1=[O+][CH-]C1 | 69.6 |

| isomer | energy |
|---|---|
| C=N/N=C(\C)C(=C)CN | 0.0 |
| C=C(CN)C(=C)/N=N\C | 18.6 |
| C/N=N\C1=C(CN)CC1 | 25.0 |
| C=[NH+][N-]C(=C)C(=C)CN | 25.8 |